Calculated reactions and barriers (electronic energies, gas phase; products apart; closed-shell steps only; from a machine-learned potential, ±0.03 eV)

CC(N)/C(=[CH:1]\C)[CH2:2][O:3][NH2:4] → CC(N)C([CH2:1]C)=[CH2:2].[O:3]=[NH:4] (fragmentation): broken C2-O3, N4-H5; formed C1-H5; ΔE = +1.00 eV, barrier 1.90 eV